Loss of acetylene: 6 computed examples (gas phase, no zero-point energy; products apart; closed-shell steps only; machine-learned potential, ±0.6 kcal/mol)

(barrier, reaction energy; kcal/mol)
C=COC#C[SiH2]SCC>>C#C.CCS[SiH2]C=C=O  45  0
C=CO/C(=C/C(=O)C#N)CC>>C#C.CCC(=O)CC(=O)C#N  66  27
C#CC(C)O>>C#C.CC=O  76  15
C=CO/C(=C/C(=O)C#N)CC>>C#C.CC/C(O)=C\C(=O)C#N  82  30
C=C/C(C#CCO)=C/N>>C#C.NC=C=C=CCO  85  56
C=CCCC(O)c1ccccc1>>C#C.CCC(O)c1ccccc1  117  37